Computed reactions and their energies (gas phase, no zero-point energy; products apart; from a machine-learned potential, ±3 kJ/mol)

CCO[C@:1]([C@@H](C)CC)([NH2:2])[SH:3]>>CCO[C:1](C(C)CC)=[NH:2].[SH2:3]
broken C1–S3, N2–H4; formed S3–H4
ΔE = 17 kJ/mol

CCO[C@]([C@@H](C)CC)([NH2:1])[SH:2]>>CCO[C@]([C@@H](C)CC)([NH3+:1])[S-:2]
broken S2–H3; formed N1–H3
ΔE = 76 kJ/mol

CC[C@H](C)[C@:2](N)([O:1]CC)[SH:3]>>CCC(C)[C:2](N)=[S:3].CC[OH:1]
broken O1–C2, S3–H4; formed O1–H4
ΔE = -5 kJ/mol

CC[C@H](C)[C@@:2](S)([O:1]CC)[NH2:3]>>CCC(C)[C:2](S)=[NH:3].CC[OH:1]
broken O1–C2, N3–H4; formed O1–H4
ΔE = 43 kJ/mol

CCO[C@@:1](S)([NH2:2])[C@@H:3](C)CC>>CCO[C:1](S)=[NH:2].CC[CH2:3]C
broken C1–C3, N2–H4; formed C3–H4
ΔE = 34 kJ/mol